Calculated reactions, lowest barriers found (gas phase, no zero-point energy; reactants and products apart; from a machine-learned potential, ±0.7 kcal/mol)

Start: CC(=O)C#CC(N)=S

| product | barrier (kcal/mol) | reaction energy (kcal/mol) |
|---|---|---|
| CC(=O)C#CC(=N)S | 39.9 | +11.3 |
| C#CC(C)=O.N=C=S | 79.0 | +17.2 |
| CC(=O)/C=C1\SC1=N | 80.5 | +3.8 |

* * *

Start: CCC1=C(C(Cl)=C=C=S)C1

| product | barrier (kcal/mol) | reaction energy (kcal/mol) |
|---|---|---|
| C/C=C1\C\C1=C(/Cl)C=C=S | 34.8 | -11.8 |
| CCC1=CC1=C=C=C=S.Cl | 50.5 | +29.6 |
| C[C@@H]1[C@H]2C[C@@]12C(Cl)=C=C=S | 54.1 | -6.8 |
| C/C=C1/C/C1=C(/Cl)C=C=S | 54.7 | -12.4 |
| CCC1=CC/1=C(/Cl)C=C=S | 54.8 | -2.9 |

* * *

Start: N/C=C(/CCO)C(=S)Cl

| product | barrier (kcal/mol) | reaction energy (kcal/mol) |
|---|---|---|
| N=C/C(CCO)=C(\S)Cl | 13.0 | +11.6 |
| N/C=C(\[C]SCl)CCO | 29.4 | +16.8 |
| C=C(CN)C(=S)Cl.C=O | 63.5 | +34.8 |

* * *

Start: CC#C/C=C\O.CSCCN=O

| product | barrier (kcal/mol) | reaction energy (kcal/mol) |
|---|---|---|
| CSCCNOC(C)=C=C=CO | 36.0 | -4.7 |